Isomers by computed energy, kJ/mol (gas phase, no zero-point energy; best shapes found; machine-learned potential, ±2 kJ/mol)

| isomer | energy |
|---|---|
| CCC1=C(C(C)C)C[SiH2]C1 | 0 |
| C=C(/C(=C\[SiH3])CC)C(C)C | 104 |
| CCC1=C(C(C)C)CC1[SiH3] | 122 |
| C/C(=C1\[C@H](C)[C@H]1[SiH3])C(C)C | 155 |
| CC/C(C=[SiH2])=C(/C)C(C)C | 172 |

| isomer | energy |
|---|---|
| CCC(F)(CN)N([SiH3])C=O | 0 |
| CC[C@]1(F)CN[C@@H](O)N1[SiH3] | 9 |
| CCC(F)(CN[SiH3])/N=C/O | 30 |

| isomer | energy |
|---|---|
| C=C(OC)[Si]1(N)CS1 | 0 |
| C=C(OC)[SiH](N)C=S | 98 |
| C=C(OC)/[Si](N)=C\S | 162 |

| isomer | energy |
|---|---|
| C=NC(=C)C#CF | 0 |
| FC1=C2CC2=NC1 | 65 |
| C=N[C]C(=C)[C]F | 210 |
| C=NC1=C([C]F)C1 | 233 |

| isomer | energy |
|---|---|
| N=CC1CCCC1=O | 0 |
| C=CC(C=N)C(C)=O | 77 |
| C=CC(C=N)C(=C)O | 123 |
| C=C(O)[C@H]1C=N[C@H]1C | 146 |

| isomer | energy |
|---|---|
| C=CC(OC)C(N)=S | 0 |
| C=CC(OC)C(=N)S | 53 |
| CO[C@H]1C(S)=N[C@@H]1C | 80 |